[1,5] hydrogen shift, calculated (electronic energies, gas phase; closed-shell steps only)

barrier, reaction energy in eV
C/N=C(\N=O)C(=S)CO | C=N/C(=N\O)C(=S)CO | 0.86 ± 0.09 | -0.89 ± 0.09
N=C([O-])Cc1ccc(Cl)cc1 | NC(=O)Cc1[c-]cc(Cl)cc1 | 0.95 ± 0.03 | 0.91 ± 0.03
C[Si](C)(C)[C@@H]1C=CC2=CC=C[C@H]21 | C[Si](C)(C)[C@@H]1C=C[C@H]2C=CC=C21 | 1.14 ± 0.04 | 0.05 ± 0.04
CCC1=CCN=N1 | CCC1=NN=CC1 | 1.19 ± 0.02 | -0.21 ± 0.02
C1=C[C@@H]2C(=C1)C=C[C@@H]2Cc1ccccc1 | C1=CC2=C(C1)C(Cc1ccccc1)C=C2 | 1.22 ± 0.03 | -0.09 ± 0.03
O=C[C@@H]1C=CC2=CC=C[C@H]21 | O=CC1C=CC2=C1CC=C2 | 1.22 ± 0.02 | -0.16 ± 0.02
CCC1=CCN=N1 | CCc1cc[nH]n1 | 1.22 ± 0.02 | -1.10 ± 0.02
ClC[C@@H]1C=CC2=CC=C[C@H]21 | ClCC1C=CC2=C1CC=C2 | 1.27 ± 0.03 | -0.09 ± 0.03
FC(F)[C@@H]1C=CC2=CC=C[C@@H]21 | FC(F)[C@@H]1C=C[C@@H]2C=CC=C21 | 1.29 ± 0.03 | 0.16 ± 0.03
CC(C)=N/C(O)=N/C#N | CC(C)=NC(=O)N=C=N | 1.29 ± 0.03 | 0.07 ± 0.03
N#Cc1ccc([C@@H]2C=CC3=CC=C[C@H]32)cc1 | N#Cc1ccc([C@@H]2C=C[C@H]3C=CC=C32)cc1 | 1.31 ± 0.05 | 0.20 ± 0.05
CC(=O)[C@@H]1C=CC2=CC=C[C@@H]21 | CC(=O)C1C=CC2=C1CC=C2 | 1.35 ± 0.02 | -0.04 ± 0.02
O=C(O)C[C@@H]1C=CC2=CC=C[C@@H]21 | O=C(O)C[C@@H]1C=C[C@@H]2C=CC=C21 | 1.36 ± 0.02 | 0.19 ± 0.02
CC/N=C\C(=O)/C=C/O | C\C=N/C=C(O)/C=C/O | 1.53 ± 0.03 | -0.16 ± 0.03
CC1=C(O)CC(C)C(=S)C=C1 | CC1=CCC(=S)C(C)C=C1O | 1.53 ± 0.03 | 0.22 ± 0.03
O=NC#CCF | ON=C=C=CF | 2.33 ± 0.02 | -0.54 ± 0.02
CC(=O)C#CC1CCO1 | CC(O)=C=C=C1CCO1 | 2.60 ± 0.02 | 0.56 ± 0.02
O=C(O)[C@@H]1C=CC2=CC=C[C@H]21 | O=C(O)C1=CC=C2CC=CC21 | 2.93 ± 0.02 | -0.06 ± 0.02
OB(O)[C@@H]1C=CC2=CC=C[C@H]21 | OB(O)C1=CC=C2CC=CC21 | 2.99 ± 0.03 | -0.17 ± 0.03
CS[C@@H]1C=CC2=CC=C[C@H]21 | CSC1=CC=C2CC=CC21 | 3.00 ± 0.03 | 0.02 ± 0.03
NC1=C(C#C[SiH2]N=O)C1 | NC1=CC1=C=C[SiH2]N=O | 3.45 ± 0.09 | 0.53 ± 0.09
C/C(F)=C(C)/C(Cl)=C(/C)F | C=C(F)/C(Cl)=C(\C)C(C)F | 3.99 ± 0.03 | 0.12 ± 0.03
OCC(Br)c1cccs1 | OC/C(Br)=C1\C=CCS1 | 4.28 ± 0.03 | 0.70 ± 0.03
Nc1ccc(C(Br)CO)cc1 | NC1C=CC(=C(Br)CO)C=C1 | 4.43 ± 0.03 | 1.58 ± 0.03